Calculated reactions, lowest barriers found (gas phase, electronic energies; products apart; closed-shell steps only; from a machine-learned potential, ±0.5 kcal/mol)

product, barrier, reaction energy (kcal/mol)

Start: C[C@H](N)[Si@H](S)CO
CC([NH3+])[Si-](S)CO	50.3	29.9
CCN.OC[SiH]=S	55.3	22.7
C[C@H](N)[Si@@](C)(O)S	58.8	-54.0
C[C@@H]1N[Si@@]1(S)CO.[H][H]	70.8	31.2
C=C[SiH](S)CO.N	71.9	13.3
C[C@H](N)[Si@H](S)C=O.[H][H]	93.9	29.2

* * *

Start: C=C(C)C(C)(CO)CO
CC1(CO)COC1(C)C	67.3	4.1
C[C@H]1COC[C@@]1(C)CO	77.2	-6.8
C=C(C)C(C=O)CC.O	87.2	0.3
C=C(C)C(C)CO.C=O	91.2	19.0

* * *

Start: CCOCC(=O)ONC
C=N.CCOCC(=O)O	43.0	-20.0
C=C.CNOC(=O)CO	70.3	15.8
C=[NH+][O-].CCOCC=O	70.4	37.8

* * *

Start: O=NC1C/C1=N\C[SiH3]
[SiH3]C/N=C1/CC=NO1	20.6	-53.7
O=N[C@H]1C[C@@H]1N1C[SiH2]1	48.5	-8.1
[O-]N/C=C\C#[N+]C[SiH3]	53.6	-16.7
O/N=C1/C/C1=N\C[SiH3]	62.0	0.4